Calculated reactions (gas phase, no zero-point energy; relative to separate molecules; closed-shell steps only)

C#CCO[CH:1]([SH:2])[O:3]C>>C#CCO[CH:1]=[S:2].C[OH:3]
broken C1-O3, S2-H4; formed O3-H4
activation energy 38.3 ± 0.6 kcal/mol

C#CC[O:1][CH:2](OC)[SH:3]>>C#CC[OH:1].CO[CH:2]=[S:3]
broken O1-C2, S3-H4; formed O1-H4
activation energy 38.6 ± 0.6 kcal/mol

CO[CH:4](S)[O:3][CH2:2]C#[CH:1]>>C(=[CH2:1])=[CH2:2].CO[C:4](S)=[O:3]
broken C2-O3, C4-H5; formed C1-H5
activation energy 46.2 ± 0.6 kcal/mol

C[O:5][CH:4](S)[O:3][CH2:2]C#[CH:1]>>C[O:5][CH:1]=C=[CH2:2].S[CH:4]=[O:3]
broken C2-O3, C4-O5; formed C1-O5
activation energy 53.0 ± 0.6 kcal/mol

COC(OC[C:2]#[CH:1])[SH:3]>>COC1OC[C:2](=[CH2:1])[S:3]1
broken S3-H4; formed C1-H4, C2-S3
activation energy 60.6 ± 0.6 kcal/mol

C/C([O-])=C1/C(=O)O[C:1](=O)[CH:2]1[O:3]O>>CC(=O)C1=[CH:2][C:1]([O-])([O:3]O)OC1=O
broken C2-O3; formed C1-O3
activation energy 24.3 ± 0.5 kcal/mol

C[C@@H]1CCC[CH2:1][C@@H:2]1[OH:3]>>CC1CCC[CH:1]=[CH:2]1.[OH2:3]
broken C1-H4, C2-O3; formed O3-H4
activation energy 71.6 ± 0.3 kcal/mol

C[C@@H]1CCC[CH2:1][C@@H:2]1[OH:3]>>CC(CCC[CH3:1])[CH:2]=[O:3]
broken C1-C2, O3-H4; formed C1-H4
activation energy 88.4 ± 0.3 kcal/mol

C[C@@H:1]1CCCC[C@@H:2]1[OH:3]>>C[CH2:1]CCCC[CH:2]=[O:3]
broken C1-C2, O3-H4; formed C1-H4
activation energy 88.7 ± 0.3 kcal/mol

FC[C:3]1=[CH:4]OC1.NC1C(C=[CH2:1])=[CH:2]1>>N[C@H]1C2=C[CH2:1][C@:3]3(CF)CO[C@@H:4]3[C@H:2]21
formed C1-C3, C2-C4
activation energy 19.0 ± 0.8 kcal/mol

FC[C:3]1=[CH:4]OC1.NC1C(C=[CH2:1])=[CH:2]1>>N[C@H]1C2=C[CH2:1][C@@:3]3(CF)CO[C@H:4]3[C@H:2]21
formed C1-C3, C2-C4
activation energy 20.5 ± 0.8 kcal/mol

FC[C:3]1=[CH:4]OC1.NC1C(C=[CH2:1])=[CH:2]1>>N[C@H]1C2=C[CH2:1][C@@H:4]3OC[C@:3]3(CF)[C@@H:2]21
formed C1-C4, C2-C3
activation energy 21.7 ± 0.8 kcal/mol

FCC1=CO[CH2:3]1.NC1C(C=[CH2:1])=[CH:2]1>>N[C@H]1/C(=C/[CH3:1])[C@H:2]1[C@H:3]1OC=C1CF
broken C3-H4; formed C1-H4, C2-C3
activation energy 59.3 ± 0.8 kcal/mol

C[NH:1][C@@:2]1(C)C=NOC(=O)[C@H:3]1[NH2:4]>>C[NH2+:1]/[C:2](C)=C\[N-]OC(=O)[CH:3]=[NH:4]
broken C2-C3, N4-H5; formed N1-H5
activation energy 68.3 ± 0.8 kcal/mol

CN[C@@]1(C)C=NO[C:1](=[O:2])[C@H]1[NH2:3]>>CN[C@@]1(C)C=NO[C@:1]2([OH:2])[C@H]1[NH:3]2
broken N3-H4; formed C1-N3, O2-H4
activation energy 73.3 ± 0.8 kcal/mol

CC[C@H]1CC[C@H:1](/[N:2]=[N:3]\[OH:4])O1>>CCC1CC[C:1]O1.[N:2]#[N:3].[OH2:4]
broken C1-N2, C1-H5, N3-O4; formed O4-H5
activation energy 22.4 ± 0.7 kcal/mol

CC[C@H:1]1CC[C@H:2](/N=[N:3]\O)[O:4]1>>CC[C:1](CC/[CH:2]=N\[NH:3]O)=[O:4]
broken C1-H5, C2-O4; formed N3-H5
activation energy 63.4 ± 0.7 kcal/mol

CC[C@H]1C[CH2:1][C@H:2](/N=N\[OH:3])O1>>CCC(C[CH3:1])O/[CH:2]=N/N=[O:3]
broken C1-C2, O3-H4; formed C1-H4
activation energy 65.5 ± 0.7 kcal/mol

CC[C@H:1]1[CH2:2]C[C@H](/N=N\O)[O:3]1>>CC/[CH:1]=[CH:2]/CC(/N=N\O)[OH:3]
broken C1-O3, C2-H4; formed O3-H4
activation energy 81.2 ± 0.7 kcal/mol

C[S+:3](C)[CH2-:2].O=C(O)CC=[NH:1]>>C[S:3]C.O=C(O)C/C=[NH+:1]/[CH2-:2]
broken C2-S3; formed N1-C2
activation energy 35.6 ± 0.7 kcal/mol

CC(CN=O)=[NH:1].SC/C=C1/[CH2:2][O:3]1>>C/C(CN=O)=[NH+:1]/[CH2:2]/C(=C/CS)[O-:3]
broken C2-O3; formed N1-C2
activation energy 14.7 ± 0.8 kcal/mol

CC(=N)C[N:1]=[O:2].S[CH2:3]/C=[C:4]1/CO1>>CC(=N)C[NH:1][O:2][C:4]1(/C=[CH:3]\S)CO1
broken C3-H5; formed N1-H5, O2-C4
activation energy 23.3 ± 0.9 kcal/mol

CC(=[NH:1])[CH2:2]N=O.SC/[CH:3]=[C:4]1/CO1>>C/C([NH:1][C:4]1([CH2:3]CS)CO1)=[CH:2]\N=O
broken C2-H5; formed N1-C4, H5-C3
activation energy 36.5 ± 0.9 kcal/mol